Calculated relative energies of isomers, kcal/mol (gas phase, no zero-point energy; best shapes found; ±0.6 kcal/mol)

isomer,energy
C[SiH2]C1=CC(C)CC1,0
C/C=C\C=C/C[SiH2]C,14
C/C=C\C=C(\C)[SiH2]C,15
C=C(C/C=C\C)[SiH2]C,20
C=C[C@H]1C[C@]1(C)[SiH2]C,25
C[SiH2][C@]12C[C@@H](C)[C@H]1C2,28